Isomers by computed energy, kJ/mol (gas phase, no zero-point energy; best shapes found)

C=CC/C=C/C(CC=O)C(=O)OC < COC(=O)/C=C/C1C=CCCCO1 < C=CCC(/C=C/C(=O)OC)OC=C
0, 7 ± 2, 64 ± 2

C=CC(CC=O)C(=O)O < C=COC/C=C/C(=O)O < C=COCC=C=C(O)O
0, 62 ± 2, 249 ± 2

CO/C(C#N)=C/O < COc1cnoc1 < COC(=C=N)C=O < COC1=COC1=N
0, 71 ± 2, 81 ± 2, 122 ± 2

C=CC1=CCCCO1 < C=C/C=C/CCC=O < C=C/C=C\CCC=O < C=C[C@H]1C=C[C@@H](C)O1 < C=COC(C=C)C=C
0, 27 ± 1, 36 ± 1, 37 ± 1, 123 ± 1

C=COC1=CCC(P(C)C)=C1 < C=COC1=CC(P(C)C)C=C1 < CP(C)/C=C/C=C=CCC=O < C#C/C=C\C(CC=O)P(C)C < C#CC(/C=C/P(C)C)OC=C
0, 4 ± 3, 67 ± 3, 81 ± 3, 174 ± 3

N/C(F)=N/CCC=O < C=NC(N)(F)C(C)=O < C=NC(N)(F)CC=O < N/C(=N\CF)C1CO1 < C=N[C@](N)(F)[C@H]1CO1 < N[C@@]1(F)[C@H]2CN1CO2
0, 23 ± 2, 43 ± 2, 98 ± 2, 134 ± 2, 136 ± 2